Calculated reactions, lowest barriers found (electronic energies, gas phase; products apart)

From C#COCC(C)C
  C=C(C)C.C=C=O   Ea = 143 ± 1 kJ/mol, reaction energy -79 ± 1 kJ/mol  (loss of ketene)
  CC(C)CC=C=O   Ea = 264 ± 1 kJ/mol, reaction energy -164 ± 1 kJ/mol  ([1,3] shift of a group)

From O=C1COC(F)C(=O)S1
  O=C1COC(F)C(=S)O1   Ea = 218 ± 3 kJ/mol, reaction energy 28 ± 3 kJ/mol  ([1,3] shift of a group)
  O=C1OC(=S)COC1F   Ea = 244 ± 3 kJ/mol, reaction energy 34 ± 3 kJ/mol  ([1,3] shift of a group)
  O=C=COC(F)C(=O)S   Ea = 276 ± 3 kJ/mol, reaction energy 144 ± 3 kJ/mol
  O=C1SC(O)=COC1F   Ea = 300 ± 3 kJ/mol, reaction energy 65 ± 3 kJ/mol  ([1,3] hydrogen shift)
  O=C=COC(F)C(O)=S   Ea = 300 ± 3 kJ/mol, reaction energy 161 ± 3 kJ/mol
  O=C=C(F)OCC(=O)S   Ea = 309 ± 3 kJ/mol, reaction energy 193 ± 3 kJ/mol
  O=CC(=O)SC(=O)CF   Ea = 323 ± 3 kJ/mol, reaction energy 54 ± 3 kJ/mol

From CC1=C(C(=O)F)CN=CO1
  C#N.C=C(C(C)=O)C(=O)F   Ea = 165 ± 3 kJ/mol, reaction energy 78 ± 3 kJ/mol  (retro-[4+2] cycloaddition)
  C[C@]12O[C@H]1N=C[C@H]2C(=O)F   Ea = 315 ± 3 kJ/mol, reaction energy 80 ± 3 kJ/mol
  C=C=C(C/N=C\O)C(=O)F   Ea = 364 ± 3 kJ/mol, reaction energy 131 ± 3 kJ/mol
  CC1OC=NC=C1C(=O)F   Ea = 375 ± 3 kJ/mol, reaction energy -1 ± 3 kJ/mol  ([1,3] hydrogen shift)